Calculated reaction path (gas phase, electronic energies; machine-learned potential, ±2 kJ/mol)

CC(C)OC(=O)CCN → CC(C)O/C(O)=C/CN

Start (Å)
C 1.625 -0.092 1.013
C 0.429 0.237 0.160
O 0.119 1.348 -0.200
O -0.256 -0.869 -0.160
C -1.424 -0.684 -0.999
C -1.683 -2.027 -1.640
C -2.585 -0.201 -0.157
C 2.364 1.147 1.482
N 2.978 1.831 0.348
H 1.276 -0.689 1.857
H 2.288 -0.726 0.424
H -1.170 0.063 -1.749
H -2.543 -1.959 -2.304
H -0.821 -2.355 -2.216
H -1.896 -2.775 -0.876
H -2.805 -0.925 0.627
H -3.471 -0.091 -0.781
H -2.360 0.762 0.293
H 3.156 0.835 2.162
H 1.672 1.779 2.049
H 2.248 2.255 -0.210
H 3.572 2.580 0.677

Saddle point (Å), 223 kJ/mol above the start
C 1.602 -0.086 1.029
C 0.432 0.184 0.243
O 0.160 1.290 -0.231
O -0.325 -0.908 -0.011
C -1.444 -0.723 -0.898
C -1.702 -2.073 -1.527
C -2.632 -0.206 -0.113
C 2.235 1.167 1.567
N 2.863 1.640 0.279
H 1.619 -0.997 1.608
H 2.663 0.449 0.006
H -1.158 0.008 -1.653
H -2.541 -2.007 -2.220
H -0.826 -2.418 -2.072
H -1.944 -2.808 -0.760
H -2.899 -0.917 0.669
H -3.490 -0.077 -0.773
H -2.397 0.754 0.341
H 3.031 0.951 2.275
H 1.567 1.933 1.958
H 2.154 2.152 -0.244
H 3.743 2.141 0.328

Product (Å), 98 kJ/mol from the start
C 1.356 -0.078 1.144
C 0.603 -0.015 0.035
O 0.544 1.039 -0.800
O -0.133 -1.073 -0.361
C -1.382 -0.785 -1.019
C -1.906 -2.125 -1.480
C -2.331 -0.087 -0.065
C 2.229 1.052 1.605
N 2.774 1.811 0.463
H 1.297 -0.977 1.734
H 3.471 1.254 -0.017
H -1.178 -0.145 -1.879
H -2.833 -1.995 -2.034
H -1.179 -2.619 -2.121
H -2.101 -2.766 -0.620
H -2.513 -0.718 0.805
H -3.281 0.107 -0.561
H -1.918 0.862 0.268
H 3.018 0.658 2.249
H 1.660 1.765 2.207
H 1.287 1.626 -0.529
H 3.229 2.656 0.780

Changing bonds at start, saddle and product (Å; atoms numbered as listed): C1–H11 1.09, 1.57, 2.75; N9–H21 1.01, 1.02, 1.80; O3–H21 2.32, 2.17, 0.99; N9–H11 2.65, 1.24, 1.01


C=C[C@@]1(N)O[C@H]1N → C=CC(=N)C(N)O

Start (Å)
C -0.586 1.015 -1.676
C -0.313 1.161 -0.379
C -0.326 0.037 0.593
N -0.963 0.380 1.812
O -0.577 -1.269 0.026
C 0.731 -0.970 0.586
N 1.859 -0.886 -0.246
H -0.571 1.863 -2.344
H -0.834 0.043 -2.078
H -0.077 2.130 0.039
H -1.919 0.666 1.643
H -0.976 -0.407 2.445
H 0.924 -1.504 1.511
H 2.196 -1.801 -0.505
H 1.662 -0.354 -1.082

Saddle point (Å), 118 kJ/mol above the start
C -1.063 1.582 -1.157
C -0.101 1.251 -0.290
C -0.211 0.055 0.537
N -1.302 -0.161 1.206
O 0.075 -2.104 0.137
C 0.814 -1.079 0.554
N 1.947 -0.659 -0.284
H -0.946 2.423 -1.825
H -1.956 0.981 -1.259
H 0.847 1.769 -0.257
H -2.085 0.470 1.167
H -1.410 -1.114 1.543
H 1.225 -1.150 1.587
H 2.718 -1.281 -0.076
H 1.679 -0.883 -1.238

Product (Å), -53 kJ/mol from the start
C -0.867 2.163 -0.705
C -0.043 1.361 -0.030
C -0.396 -0.015 0.373
N -1.570 -0.470 0.572
O 0.279 -2.258 0.908
C 0.758 -0.981 0.583
N 1.610 -0.955 -0.580
H -0.568 3.162 -0.984
H -1.850 1.834 -1.018
H 0.959 1.689 0.214
H -2.280 0.246 0.440
H -0.687 -2.177 0.940
H 1.356 -0.602 1.418
H 2.416 -1.541 -0.416
H 1.114 -1.350 -1.371

Changing bonds at start, saddle and product (Å; atoms numbered as listed): C3–O5 1.45, 2.21, 2.40; N4–H12 1.01, 1.02, 1.96; O5–H12 2.60, 2.27, 0.97


CCO[C@@]1([SiH3])C[C@H]1[SiH3] → CCOC(=[SiH2])C(C)[SiH3]

Start (Å)
C -2.799 0.352 0.296
C -1.560 -0.399 -0.125
O -0.581 0.556 -0.510
C 0.699 0.002 -0.682
Si 0.924 -1.373 -1.932
C 1.789 1.018 -0.563
C 1.601 0.003 0.548
Si 0.974 0.583 2.195
H -3.150 0.985 -0.516
H -3.591 -0.344 0.564
H -2.583 0.984 1.156
H -1.779 -1.067 -0.965
H -1.176 -1.013 0.696
H 2.379 -1.589 -2.057
H 0.292 -2.631 -1.487
H 0.354 -0.990 -3.238
H 1.450 2.026 -0.368
H 2.658 0.935 -1.199
H 2.344 -0.787 0.583
H 0.257 1.863 2.061
H 2.125 0.774 3.101
H 0.071 -0.412 2.811

Saddle point (Å), 239 kJ/mol above the start
C -2.516 -1.997 0.299
C -1.315 -1.596 -0.519
O -0.382 -0.956 0.355
C 0.556 -0.176 -0.221
Si 1.098 -0.016 -1.954
C 2.037 1.722 -0.084
C 1.330 0.690 0.696
Si 0.136 1.682 1.782
H -3.252 -2.485 -0.337
H -2.974 -1.120 0.755
H -2.227 -2.687 1.089
H -0.838 -2.461 -0.980
H -1.586 -0.891 -1.311
H 2.411 0.657 -1.397
H 0.830 -1.258 -2.727
H 0.641 1.097 -2.813
H 3.043 2.015 0.177
H 1.439 2.473 -0.585
H 1.966 0.123 1.384
H -0.685 0.764 2.595
H -0.740 2.472 0.895
H 0.891 2.569 2.687

Product (Å), 43 kJ/mol from the start
C -1.708 -2.831 0.662
C -1.113 -1.882 -0.346
O -0.348 -0.914 0.360
C 0.284 0.023 -0.385
Si 0.452 -0.009 -2.156
C 2.144 1.760 -0.135
C 1.018 0.962 0.521
Si -0.240 2.157 1.275
H -2.317 -3.577 0.153
H -2.337 -2.291 1.366
H -0.924 -3.343 1.217
H -0.451 -2.403 -1.047
H -1.887 -1.374 -0.927
H 2.856 1.095 -0.627
H -0.639 -0.650 -2.907
H 0.880 1.282 -2.710
H 2.679 2.341 0.613
H 1.764 2.453 -0.886
H 1.423 0.364 1.343
H -1.375 1.439 1.882
H -0.730 3.051 0.208
H 0.431 2.971 2.312

Bond lengths, start to saddle to product (Å; atoms in order): C4–C6 1.49, 2.41, 2.56; Si5–H14 1.48, 1.58, 3.06; C6–H14 3.06, 1.73, 1.09